Computed reactions, easiest found (electronic energies, gas phase; relative to the pair in contact; products in contact; from a machine-learned potential, ±2 kJ/mol)

Reactions of C[O-].ClCC1CS1
* COCC([S-])CCl, activation energy 12 kJ/mol, ΔE = -147 kJ/mol
* CO.[S-]C/C=C/Cl, activation energy 13 kJ/mol, ΔE = -82 kJ/mol
* C=C1CS1.CO.[Cl-], activation energy 16 kJ/mol, ΔE = -104 kJ/mol
* COC(C[S-])CCl, activation energy 22 kJ/mol, ΔE = -138 kJ/mol
* CO.ClC[C-]1CS1, activation energy 25 kJ/mol, ΔE = +13 kJ/mol
* COCC1CS1.[Cl-], activation energy 27 kJ/mol, ΔE = -184 kJ/mol